Calculated reactions (electronic energies, gas phase; products apart; closed-shell steps only)

CC[C@H:1]1[CH2:2]C[C@@H](C)C(=[O:3])[CH2:4]1>>CC/[CH:1]=[CH:2]/CC(C)C([OH:3])=[CH2:4]
broken C1-C4, C2-H5; formed O3-H5
barrier 75.6 ± 0.4 kcal/mol, reaction energy 29.8 ± 0.4 kcal/mol

CC[C@H]1CC[C@@H:1](C)[C:2](=O)[CH2:3]1>>CCC(CC[C:1](C)=[C:2]=O)[CH3:3]
broken C1-H4, C2-C3; formed C3-H4
barrier 86.7 ± 0.4 kcal/mol, reaction energy 26.4 ± 0.4 kcal/mol

C[C:1](C)([Cl:2])[CH2:3]Br>>C[C:1](C)=[CH:3]Br.[ClH:2]
broken C1-Cl2, C3-H4; formed Cl2-H4
barrier 55.5 ± 0.5 kcal/mol, reaction energy 20.6 ± 0.4 kcal/mol

C[C:1](CBr)([CH3:2])[Cl:3]>>C[C:1](CBr)=[CH2:2].[ClH:3]
broken C1-Cl3, C2-H4; formed Cl3-H4
barrier 56.7 ± 0.5 kcal/mol, reaction energy 20.9 ± 0.4 kcal/mol

C[C:1](CBr)([CH3:2])[Cl:3]>>C[CH:1](CBr)[CH2:2][Cl:3]
broken C1-Cl3, C2-H4; formed C1-H4, C2-Cl3
barrier 73.3 ± 0.6 kcal/mol, reaction energy 3.3 ± 0.4 kcal/mol

C[C:1](Cl)([CH3:2])[CH2:3][Br:4]>>C[C:1](Cl)([CH2:3][CH3:2])[Br:4]
broken C1-C2, C3-Br4; formed C1-Br4, C2-C3
barrier 74.2 ± 0.5 kcal/mol, reaction energy 3.5 ± 0.4 kcal/mol

C[C:1](C)([Cl:2])[CH2:3]Br>>C[CH:1](C)[CH:3](Br)[Cl:2]
broken C1-Cl2, C3-H4; formed C1-H4, Cl2-C3
barrier 75.5 ± 0.5 kcal/mol, reaction energy 5.7 ± 0.4 kcal/mol

C[C:1](C)(C[Br:3])[Cl:2]>>C[C-:1](C)C[Br+:3][Cl:2]
broken C1-Cl2; formed Cl2-Br3
barrier 82.2 ± 2.1 kcal/mol, reaction energy 73.9 ± 2.0 kcal/mol

OCC[CH2:4][CH2:3][O:2]C(F)=[O:1]>>FC([OH:1])=[O:2].OCC[CH:4]=[CH2:3]
broken O2-C3, C4-H5; formed O1-H5
barrier 48.7 ± 0.6 kcal/mol, reaction energy 16.0 ± 0.6 kcal/mol

O=C(F)OCC[CH2:1][CH2:2][OH:3]>>O=C(F)OCC[CH3:1].[CH2:2]=[O:3]
broken C1-C2, O3-H4; formed C1-H4
barrier 93.6 ± 0.6 kcal/mol, reaction energy 18.6 ± 0.6 kcal/mol

OCC[CH2:3]CO[C:2](F)=[O:1]>>OCC[C@@H:3]1CO[C@:2]1(F)[OH:1]
broken C3-H4; formed O1-H4, C2-C3
barrier 100.8 ± 0.6 kcal/mol, reaction energy 20.2 ± 0.6 kcal/mol

CC(/C(C)=C(/C)C#[C:2]F)=[CH2:1]>>CC1=C=[C:2](F)[CH2:1]C(C)=C1C
formed C1-C2
barrier 24.7 ± 0.7 kcal/mol, reaction energy -14.5 ± 0.7 kcal/mol

CC(/C(C)=C(\C#CF)[CH3:2])=[CH2:1]>>CC(=C(C)[CH3:1])C(C#CF)=[CH2:2]
broken C2-H3; formed C1-H3
barrier 67.6 ± 2.1 kcal/mol, reaction energy 1.1 ± 0.7 kcal/mol

C=C([CH3:1])/[C:2](C)=C(/C)C#[C:3]F>>C=C1[CH2:1][C:3](F)=C=C(C)[CH:2]1C
broken C1-H4; formed C1-C3, C2-H4
barrier 90.2 ± 0.7 kcal/mol, reaction energy -11.7 ± 0.7 kcal/mol